Loss of formaldehyde: 18 computed examples (gas phase, electronic energies; products apart; closed-shell steps only; from a machine-learned potential)

(barrier, reaction energy; kcal/mol)
- O=C(F)N=C=C(Br)CO → C=O.O=C(F)NC#CBr: 46.8 ± 0.6, 27.4 ± 0.6
- C=C(C#CCOC)CO → C=C=CC(=C)CO.C=O: 47.3 ± 0.4, 7.3 ± 0.5
- OCC(=S)C1CN1 → C=O.S=CC1CN1: 85.3 ± 0.5, 25.0 ± 0.5
- CN[C@@]1(CO)CN[C@@H]1F → C=O.CN[C@H]1CN[C@@H]1F: 102.4 ± 0.6, 23.8 ± 0.6
- CC(C#COCO)CO → C=O.CC=C=COCO: 47.9 ± 0.4, 14.3 ± 0.4
- OCOC1(O)NO1 → C=O.NOC(=O)O: 37.3 ± 0.5, -9.4 ± 0.5
- O=C=NCCCO → C=O.CCN=C=O: 94.8 ± 0.5, 18.0 ± 0.5
- O=C=NCCO → C=NC=O.C=O: 73.5 ± 0.4, 40.6 ± 0.4
- CC(C)=C=C(CCl)NCO → C=O.CC(C)=C=C(N)CCl: 47.9 ± 0.7, 19.1 ± 0.7
- COCN=C=O → C=NC=O.C=O: 59.9 ± 0.5, 32.2 ± 0.4
- O=C=NCCO → C=O.CN=C=O: 114.2 ± 0.4, 20.5 ± 0.4
- CN=C=C(Cl)CCO → C=O.CN=C=C(C)Cl: 94.7 ± 0.6, 19.6 ± 0.6
- C[C@@H]1C[C@@]([SiH3])(CO)O[C@H]1C → C=O.C[C@@H]1C[C@H]([SiH3])O[C@H]1C: 94.7 ± 0.7, 23.4 ± 0.7
- O=C=NCO → C=O.N#CO: 44.0 ± 0.3, 38.9 ± 0.3
- C=C1CP1C(C)(F)CO → C=C1CP1C(C)F.C=O: 97.6 ± 0.6, 22.1 ± 0.6
- C=C=C(CO)C(C)(C)C(=C)C → C=C(C)C(C)(C)C#CC.C=O: 43.5 ± 0.5, 17.2 ± 0.4
- OCOC1(O)NO1 → C=O.OC1(O)NO1: 53.6 ± 0.5, 16.6 ± 0.5
- COc1ccc(CN=C=O)cc1 → C=O.O=C=NCc1ccccc1: 108.2 ± 0.9, 13.2 ± 0.8